Calculated reactions, lowest barriers found (electronic energies, gas phase; reactants and products apart; closed-shell steps only)

CCOC1(C)NCO1
* C=O.CCOC(C)=N, activation energy 34.2 ± 0.6 kcal/mol; ΔE = 1.3 ± 0.6 kcal/mol
* C=N.CCOC(C)=O, activation energy 44.2 ± 0.6 kcal/mol; ΔE = -9.8 ± 0.6 kcal/mol

CCOC(=O)/C=C/c1ccc(C#N)cc1
* C=C.N#Cc1ccc(/C=C/C(=O)O)cc1, activation energy 53.7 ± 1.1 kcal/mol; ΔE = 18.6 ± 1.1 kcal/mol
* CCOC(=O)[C@H]1C=C2C=CC(C#N)=C[C@@H]21, activation energy 61.0 ± 1.1 kcal/mol; ΔE = 46.6 ± 1.1 kcal/mol

C=C=NC=N.CC[C@H]1N[C@@H]1C
* C=C(/N=C\N)[C@]1(C)N[C@@H]1CC, activation energy 41.9 ± 0.8 kcal/mol; ΔE = -38.4 ± 0.8 kcal/mol
* C=C(CC[C@H]1N[C@@H]1C)/N=C\N, activation energy 46.3 ± 0.8 kcal/mol; ΔE = -35.0 ± 0.8 kcal/mol

CSSC=N
* C=S.NC=S, activation energy 42.8 ± 0.3 kcal/mol; ΔE = 23.1 ± 0.4 kcal/mol
* CSNC=S, activation energy 48.9 ± 0.4 kcal/mol; ΔE = 7.2 ± 0.3 kcal/mol
* C[SH]=S.[C-]#[NH+], activation energy 54.4 ± 0.3 kcal/mol; ΔE = 48.8 ± 0.4 kcal/mol
* CNC=S=S, activation energy 64.5 ± 2.0 kcal/mol; ΔE = 1.7 ± 0.4 kcal/mol
* C=S.N=CS, activation energy 78.6 ± 0.4 kcal/mol; ΔE = 34.2 ± 0.3 kcal/mol

C[C@H]1[BH2-]OC(=[NH2+])[C@@]1(C)N=S
* C[C@H]1BO[C@@H](N)[C@@]1(C)N=S, activation energy 36.5 ± 2.1 kcal/mol; ΔE = -16.8 ± 2.1 kcal/mol
* CC1[BH-]2OC(N)C1(C)N=[S+]2, activation energy 36.5 ± 2.1 kcal/mol; ΔE = -15.1 ± 2.1 kcal/mol
* C[C@H]1[BH2-][OH+]C(=N)[C@@]1(C)N=S, activation energy 57.2 ± 2.1 kcal/mol; ΔE = 27.6 ± 2.1 kcal/mol

[BH3-][N+]#CCN(C)C
* CN(C)CC1=[NH+][BH2-]1, activation energy 51.6 ± 0.5 kcal/mol; ΔE = 10.1 ± 0.5 kcal/mol
* C=NC.[BH3-][NH+]=C=C, activation energy 65.0 ± 0.7 kcal/mol; ΔE = 38.9 ± 0.6 kcal/mol
* [BH3-][N+](=C=C)N(C)C, activation energy 73.9 ± 2.1 kcal/mol; ΔE = 40.8 ± 0.5 kcal/mol

CC(C#CO)(CO)CCl
* C=O.CC(=C=CO)CCl, activation energy 45.5 ± 0.6 kcal/mol; ΔE = 12.2 ± 0.6 kcal/mol
* CC(C=C=O)(CO)CCl, activation energy 61.4 ± 0.6 kcal/mol; ΔE = -30.1 ± 0.6 kcal/mol
* C=O.CC(C#CO)CCl, activation energy 94.0 ± 0.6 kcal/mol; ΔE = 20.9 ± 0.6 kcal/mol

CPC(C)(C)C#CNO
* C=P.CC(C)=C=CNO, activation energy 42.2 ± 0.7 kcal/mol; ΔE = 23.0 ± 0.7 kcal/mol
* CPC(C)(C)C(O)=C=N, activation energy 43.8 ± 2.2 kcal/mol; ΔE = -43.9 ± 0.6 kcal/mol
* CPC(C)(C)C=C=[NH+][O-], activation energy 54.7 ± 0.6 kcal/mol; ΔE = 4.9 ± 0.7 kcal/mol
* CPC(C)(C)C1=CN1O, activation energy 65.7 ± 0.6 kcal/mol; ΔE = 14.7 ± 0.6 kcal/mol
* CPC(/C=N\O)=C(C)C, activation energy 65.8 ± 0.6 kcal/mol; ΔE = -34.1 ± 0.7 kcal/mol

C=C(C(=N)F)C(C)O
* C=C(C#N)C(C)O.F, activation energy 53.6 ± 0.6 kcal/mol; ΔE = 6.8 ± 0.6 kcal/mol
* C=C=C(N)F.CC=O, activation energy 63.2 ± 0.6 kcal/mol; ΔE = 46.1 ± 0.6 kcal/mol
* C=CC(=C)C(=N)F.O, activation energy 78.3 ± 0.6 kcal/mol; ΔE = 15.5 ± 0.6 kcal/mol

CC[C@H]1COCN(C)[C@H]1C
* C=C(CC)C(C)N(C)CO, activation energy 82.3 ± 0.7 kcal/mol; ΔE = 11.2 ± 0.7 kcal/mol
* C=NCOCC(CC)CC, activation energy 89.4 ± 2.1 kcal/mol; ΔE = 12.9 ± 0.7 kcal/mol
* C=N[C@@H](C)[C@@H](CC)COC, activation energy 102.1 ± 0.7 kcal/mol; ΔE = 16.2 ± 0.7 kcal/mol
* CC[C@@H](C)[C@H](C)N(C)C=O, activation energy 107.8 ± 2.1 kcal/mol; ΔE = -18.5 ± 0.7 kcal/mol

C=CC(C)(C=N)OC
* C#N.C/C=C(\C)OC, activation energy 42.3 ± 0.6 kcal/mol; ΔE = 3.1 ± 0.6 kcal/mol
* C/C=C(\C)C=N.C=O, activation energy 44.9 ± 0.6 kcal/mol; ΔE = 3.2 ± 0.6 kcal/mol
* C/C=C(/C)C=N.C=O, activation energy 45.3 ± 0.6 kcal/mol; ΔE = 4.3 ± 0.6 kcal/mol
* COC/C=C(\C)C=N, activation energy 63.1 ± 0.6 kcal/mol; ΔE = -4.0 ± 0.6 kcal/mol
* CO[C@]1(C)C=N[C@H]1C, activation energy 88.3 ± 0.6 kcal/mol; ΔE = 5.5 ± 0.6 kcal/mol
* C=CC(C)(C#N)OC.[H][H], activation energy 102.3 ± 0.6 kcal/mol; ΔE = 15.7 ± 0.6 kcal/mol

N#CC/C=C/C(=O)OCc1cccs1
* C=C1SC=CC1OC(=O)/C=C/CC#N, activation energy 51.5 ± 1.0 kcal/mol; ΔE = 20.1 ± 1.0 kcal/mol
* N#CCC=C=C=O.OCc1cccs1, activation energy 85.3 ± 1.0 kcal/mol; ΔE = 56.9 ± 1.0 kcal/mol